Calculated reactions (gas phase, no zero-point energy; products apart; closed-shell steps only; machine-learned potential)

C[S:2](=O)([CH:1]=O)=[O:3] → C[S:2](=O)[O:3][CH:1]=O ([1,2] shift of a group): broken C1-S2; formed C1-O3; barrier 30.3 ± 0.4 kcal/mol, reaction energy -8.6 ± 0.4 kcal/mol

O=S([CH:1]=[O:2])([CH3:3])=[O:4] → O=S1(=[CH2:3])[CH:1]([OH:2])[O:4]1 (rearrangement): broken C3-H5; formed C1-O4, O2-H5; barrier 61.9 ± 0.4 kcal/mol, reaction energy 60.6 ± 0.4 kcal/mol

O=CS(=O)([CH3:1])=[O:2] → O=CS(=O)(=[CH2:1])[OH:2] ([1,3] hydrogen shift): broken C1-H3; formed O2-H3; barrier 64.2 ± 0.4 kcal/mol, reaction energy 43.0 ± 0.4 kcal/mol

O=[S:3]([CH:1]=[O:2])([CH3:4])=[O:5] → O=[S:3]1[CH:1]([O:2][CH3:4])[O:5]1 (rearrangement): broken S3-C4; formed C1-O5, O2-C4; barrier 76.1 ± 0.5 kcal/mol, reaction energy 20.2 ± 0.4 kcal/mol

---

O=[CH:3][CH:1]=[O:2] → [CH:1][OH:2].[O+]#[C-:3] (loss of carbon monoxide): broken C1-C3, C3-H4; formed O2-H4; barrier 63.5 ± 0.2 kcal/mol, reaction energy 57.5 ± 0.2 kcal/mol